Computed barriers and reaction energies (gas phase, electronic energies; reactants and products apart; closed-shell steps only)

C[O:1][C:2](=O)[B:3](C#CF)CF>>C[O:1][B:3](C#CF)CF.[O+]#[C-:2]
broken O1–C2, C2–B3; formed O1–B3
Ea = 12.8 ± 0.7 kcal/mol; ΔE -20.4 ± 0.7 kcal/mol

C[O:1][C:2](=O)B(C#[C:3]F)CF>>C[O:1][C:3](F)=C=[B-](CF)[C:2]#[O+]
broken O1–C2; formed O1–C3
Ea = 46.2 ± 0.7 kcal/mol; ΔE +0.9 ± 0.7 kcal/mol

FC(F)[C:2]1=[CH:1]CC1.[N+](#[CH:3])[O-:4]>>FC(F)[C@@:2]12CC[C@@H:1]1[O:4]N=[CH:3]2
formed C1–O4, C2–C3
Ea = 11.6 ± 0.7 kcal/mol; ΔE -52.0 ± 0.7 kcal/mol

F[CH:2](C1=[CH:1]CC1)[F:3].[N+](#[CH:4])[O-:5]>>F/[CH:2]=C1\CC[CH:1]1[O:5]/N=[CH:4]\[F:3]
broken C2–F3; formed C1–O5, F3–C4
Ea = 47.3 ± 0.8 kcal/mol; ΔE -21.3 ± 0.7 kcal/mol

C1C[CH:2]=[CH:1]1.c1c[cH:4]o[cH:3]1>>C1=C[C@H:4]2O[C@@H:3]1[C@H:2]1CC[C@H:1]12
formed C1–C4, C2–C3
Ea = 22.6 ± 0.4 kcal/mol; ΔE -15.1 ± 0.4 kcal/mol

C1=C[CH2:1]C1.c1c[cH:3]o[cH:2]1>>C1=C[C@@H:1]([C@@H:2]2C=C[CH2:3]O2)C1
broken C1–H4; formed C1–C2, H4–C3
Ea = 66.6 ± 0.4 kcal/mol; ΔE -5.3 ± 0.4 kcal/mol

C1=[CH:3]C[CH:4]=C1.CO[C:2]1=[CH:1]CC1>>CO[C@:2]12CC[C@H:1]1[C@H:4]1C=C[C@@H:3]2C1
formed C1–C4, C2–C3
Ea = 23.5 ± 0.5 kcal/mol; ΔE -25.0 ± 0.4 kcal/mol

C1=C[CH:4]=[CH:3]C1.COC1=[CH:1]C[CH2:2]1>>COC1=[CH:2]C[CH:1]1[CH:3]1CC=C[CH2:4]1
broken C2–H5; formed C1–C3, H5–C4
Ea = 31.0 ± 0.4 kcal/mol; ΔE -20.1 ± 0.4 kcal/mol

C1=[CH:2]C[CH:3]=C1.COC1=CC[CH2:1]1>>COC1=CC[C@H:1]1[C@@H:2]1C=C[CH2:3]C1
broken C1–H4; formed C1–C2, H4–C3
Ea = 57.6 ± 0.4 kcal/mol; ΔE -20.8 ± 0.5 kcal/mol

C[Si](C)([c:2]1cc[cH:1]nc1)[CH3:3]>>C[Si]1(C)[C:2]2(C=C[CH2:1]N=C2)[CH2:3]1
broken C3–H4; formed C1–H4, C2–C3
Ea = 87.3 ± 0.7 kcal/mol; ΔE +49.1 ± 0.7 kcal/mol

C[Si:1](c1cccnc1)([CH3:2])[CH3:3]>>C[Si:1](c1cccnc1)=[CH2:3].[CH4:2]
broken Si1–C2, C3–H4; formed C2–H4
Ea = 95.8 ± 0.7 kcal/mol; ΔE +50.9 ± 0.7 kcal/mol

C[Si](C)(c1cnc[cH:2][cH:1]1)[CH3:3]>>C[Si]1(C)C2=CN=C[CH2:2][CH:1]2[CH2:3]1
broken C3–H4; formed C1–C3, C2–H4
Ea = 125.9 ± 0.8 kcal/mol; ΔE +37.7 ± 0.7 kcal/mol

CO/[C:4](=C/[N:3](C)[CH2:2][CH3:1])CO>>CO[CH:4](/C=[N:3]/C)CO.[CH2:1]=[CH2:2]
broken C1–H5, C2–N3; formed C4–H5
Ea = 56.4 ± 0.7 kcal/mol; ΔE +20.2 ± 0.7 kcal/mol

CO/C(=C/[N:2](C)[CH2:1]C)[CH2:3][OH:4]>>COC(/C=[N:2]/C)=[CH2:3].C[CH2:1][OH:4]
broken C1–N2, C3–O4; formed C1–O4
Ea = 108.7 ± 2.2 kcal/mol; ΔE +12.9 ± 0.7 kcal/mol